Calculated reactions, lowest barriers found (gas phase, no zero-point energy; products apart; closed-shell steps only; ±0.6 kcal/mol)

CNCOCCCC=O

| product | barrier (kcal/mol) | reaction energy (kcal/mol) |
|---|---|---|
| C=NC.O=CCCCO | 55.8 | 15.1 |
| CCCOCN(C)C=O | 72.2 | -14.0 |
| C=CCOCNC.C=O | 80.6 | 35.0 |